Computed reactions and their energies (gas phase, electronic energies; products apart; ±2 kJ/mol)

N[C@@]1(O)C[C@]1(O)NO
* N=C(O)CC(N)=O.O, ΔE = -306 kJ/mol  (loss of water)
* NC(=O)C[C-](O)[NH2+]O, ΔE = 49 kJ/mol
* N[C@@]1(O)C[C@]1([O-])[NH2+]O, ΔE = 81 kJ/mol  ([1,3] hydrogen shift)
* NC1(O)C/C1=N\O.O, ΔE = 77 kJ/mol  (loss of water)
* N=C1CC1(O)NO.O, ΔE = 108 kJ/mol  (loss of water)

---

C=CC(C)(P)CO
* C/C=C(\C)P.C=O, ΔE = 77 kJ/mol  (loss of formaldehyde)
* C[C@@H]1P[C@]1(C)CO, ΔE = -22 kJ/mol
* C[C@@H]1P[C@@]1(C)CO, ΔE = -25 kJ/mol
* C[C@@H]1OC[C@]1(C)P, ΔE = 28 kJ/mol
* C[C@@H]1OC[C@@]1(C)P, ΔE = 28 kJ/mol
* CC1(P)CCOC1, ΔE = -34 kJ/mol

---

CC1=C=C(Cl)C(C)=CN1C
* CC#C/C(Cl)=C(C)\C=N\C, ΔE = 25 kJ/mol  (ring opening)
* C=C1C=C(Cl)C(C)=CN1C, ΔE = -131 kJ/mol  ([1,3] hydrogen shift)
* C#CC.C/N=C(\C)C#CCl, ΔE = 241 kJ/mol  (retro-[4+2] cycloaddition)

---

CS[C@@H]1C[C@@H](C)O1
* C=CSC.CC=O, ΔE = 30 kJ/mol  (retro-[2+2] cycloaddition)
* C=CC.CSC=O, ΔE = 6 kJ/mol  (retro-[2+2] cycloaddition)
* C=CCC(O)SC, ΔE = -25 kJ/mol
* COC(C)CC=S, ΔE = 12 kJ/mol
* CS/C=C/C(C)O, ΔE = -24 kJ/mol